Computed reactant, transition state and product (gas phase, no zero-point energy; ±0.5 kcal/mol)

CC(C)CC(=O)NO → CC(C)/C=C(\O)NO ([1,3] hydrogen shift)

Start (Å)
C 0.784 -0.031 -0.403
C 0.531 -1.496 -0.185
O -0.197 -2.182 -0.891
N 1.112 -2.048 0.913
O 1.020 -3.436 0.997
C -0.525 0.756 -0.497
C -1.295 0.686 0.815
C -0.239 2.199 -0.888
H 1.404 0.373 0.401
H 1.339 0.065 -1.338
H 2.008 -1.720 1.233
H 0.446 -3.625 0.230
H -1.125 0.285 -1.279
H -1.519 -0.342 1.096
H -0.716 1.140 1.623
H -2.239 1.226 0.736
H 0.387 2.685 -0.137
H 0.279 2.255 -1.845
H -1.163 2.768 -0.969

Saddle point (Å), 72.8 kcal/mol above the start
C 0.796 -0.033 -0.346
C 0.592 -1.446 -0.203
O 0.255 -1.976 -1.348
N 0.742 -2.243 0.827
O 0.797 -3.627 0.671
C -0.471 0.821 -0.320
C -1.013 1.006 1.098
C -0.187 2.175 -0.957
H 1.600 0.390 0.259
H 0.617 -0.875 -1.679
H 1.047 -1.939 1.733
H 0.524 -3.738 -0.254
H -1.238 0.316 -0.913
H -1.249 0.046 1.559
H -0.271 1.509 1.722
H -1.921 1.611 1.101
H 0.605 2.691 -0.410
H 0.141 2.058 -1.988
H -1.073 2.810 -0.939

Product (Å), +24.7 kcal/mol from the start
C 0.346 -0.216 0.320
C 0.342 -1.493 -0.082
O -0.416 -2.021 -1.076
N 1.056 -2.511 0.565
O 2.013 -3.095 -0.333
C -0.580 0.863 -0.158
C -1.381 1.436 1.010
C 0.194 1.971 -0.870
H 1.065 0.059 1.082
H -0.771 -1.304 -1.604
H 1.613 -2.107 1.307
H 1.655 -3.974 -0.472
H -1.297 0.438 -0.870
H -1.963 0.659 1.504
H -0.706 1.873 1.747
H -2.059 2.218 0.671
H 0.911 2.426 -0.186
H 0.749 1.581 -1.722
H -0.478 2.754 -1.222

Bond lengths, start to saddle to product (Å; atoms in order): C1-H10 1.09, 1.59, 2.48; O3-H10 2.76, 1.21, 0.96


COC1(C)C=C(C)C1 → C=C(C)/C=C(\C)OC (ring opening)

Start (Å)
C 0.454 0.825 2.220
O -0.619 1.221 1.395
C -0.605 0.679 0.088
C -1.655 1.443 -0.684
C 0.740 0.510 -0.602
C 0.606 -0.818 -0.742
C 1.402 -1.888 -1.393
C -0.726 -0.881 -0.022
H 0.221 1.181 3.221
H 1.397 1.267 1.891
H 0.573 -0.260 2.251
H -1.772 1.024 -1.681
H -2.608 1.387 -0.159
H -1.371 2.491 -0.773
H 1.495 1.217 -0.921
H 2.368 -1.515 -1.727
H 1.567 -2.717 -0.705
H 0.871 -2.290 -2.257
H -1.576 -1.234 -0.610
H -0.717 -1.399 0.936

Saddle point (Å), 30.4 kcal/mol above the start
C 0.599 1.368 2.267
O -0.461 1.570 1.344
C -0.432 0.810 0.214
C -1.547 1.260 -0.690
C 0.789 0.235 -0.270
C 0.444 -1.032 -0.672
C 1.088 -1.882 -1.720
C -0.765 -1.333 0.019
H 0.242 1.717 3.231
H 1.480 1.942 1.979
H 0.864 0.311 2.323
H -1.560 0.673 -1.601
H -2.510 1.177 -0.190
H -1.389 2.312 -0.939
H 1.767 0.703 -0.240
H 2.014 -1.432 -2.074
H 1.301 -2.884 -1.352
H 0.419 -1.987 -2.577
H -1.536 -1.961 -0.424
H -0.757 -1.321 1.098

Product (Å), -10.0 kcal/mol from the start
C 1.116 2.178 1.587
O -0.186 2.060 1.050
C -0.482 0.920 0.366
C -1.900 0.974 -0.099
C 0.401 -0.069 0.141
C 0.135 -1.325 -0.575
C 1.235 -1.773 -1.496
C -0.973 -2.059 -0.412
H 1.137 3.120 2.123
H 1.867 2.191 0.794
H 1.332 1.356 2.272
H -2.072 0.270 -0.907
H -2.583 0.740 0.717
H -2.120 1.985 -0.435
H 1.424 0.062 0.469
H 2.171 -1.884 -0.944
H 0.998 -2.726 -1.965
H 1.412 -1.031 -2.275
H -1.118 -2.972 -0.972
H -1.745 -1.773 0.289

Bond lengths, start to saddle to product (Å; atoms in order): C3-C8 1.57, 2.18, 3.12